Computed reactions, easiest found (gas phase, electronic energies; products apart)

Reactions of CP(C)C1CN1
* C=[NH+][CH-]P(C)C, barrier 45.5 ± 0.4 kcal/mol; ΔE 16.4 ± 0.4 kcal/mol
* [CH2-]/[NH+]=C/P(C)C, barrier 47.2 ± 0.5 kcal/mol; ΔE 16.4 ± 0.4 kcal/mol
* CP(C)CC=N, barrier 56.5 ± 2.0 kcal/mol; ΔE -17.6 ± 0.4 kcal/mol
* CP(C)C1[CH-][NH2+]1, barrier 65.6 ± 0.4 kcal/mol; ΔE 51.3 ± 0.4 kcal/mol
* C/N=C/P(C)C, barrier 67.7 ± 0.4 kcal/mol; ΔE -10.4 ± 0.4 kcal/mol
* C=NCP(C)C, barrier 70.0 ± 0.4 kcal/mol; ΔE -8.6 ± 0.4 kcal/mol
* C[PH]1(C)C2NC21, barrier 78.8 ± 0.4 kcal/mol; ΔE 59.7 ± 0.5 kcal/mol
* C.CP1C2CN21, barrier 93.7 ± 0.5 kcal/mol; ΔE 27.7 ± 0.4 kcal/mol
* C1CN1.C=PC, barrier 95.3 ± 0.4 kcal/mol; ΔE 32.5 ± 0.4 kcal/mol
* CC1CNP1C, barrier 98.1 ± 2.1 kcal/mol; ΔE -14.4 ± 0.4 kcal/mol